Lowest calculated barriers found (gas phase, no zero-point energy; relative to separate molecules; products apart, ions in contact; closed-shell steps only; from a machine-learned potential)

reaction, reaction energy, barrier (kJ/mol)
CO/C(CC(F)(F)F)=N\CB(O)O -> C.O=C(CC(F)(F)F)/N=C/B(O)O | -4 ± 4 | 275 ± 4
CO/C(CC(F)(F)F)=N\CB(O)O -> C=O.OB(O)C/N=C/CC(F)(F)F | 69 ± 4 | 363 ± 4
C=C(C)C/C(=N/CBr)OC -> C=C1CC(NCBr)(OC)C1 | 69 ± 3 | 244 ± 3
C=C(C)C/C(=N/CBr)OC -> COC1(/N=C/Br)CC1(C)C | 54 ± 3 | 262 ± 3
C=C(C)C/C(=N/CBr)OC -> C.C=C(C)CC(=O)/N=C\Br | -9 ± 3 | 288 ± 3
C=C(C)C/C(=N/CBr)OC -> C.C=C(C)CC(=O)/N=C/Br | 2 ± 3 | 290 ± 3
C=C(C)C/C(=N/CBr)OC -> C=C(C)CC.O=C=NCBr | -29 ± 3 | 315 ± 3
C=C(C)C/C(=N/CBr)OC -> C=C(C)C=C=NCBr.CO | 134 ± 3 | 315 ± 3
C=C(C)C/C(=N/CBr)OC -> C=C(C)C/C=N/CBr.C=O | 91 ± 3 | 351 ± 3
C=C=NNSC -> C=CN=N.C=S | 43 ± 2 | 171 ± 2
C=C=NNSC -> C=C/N=N/SC | -64 ± 2 | 231 ± 2
C=C=NNSC -> C=C=NN.C=S | 77 ± 2 | 258 ± 2
C[SiH2]C=C=C(O)CS -> C=S.C[SiH2]CC#CO | 162 ± 2 | 207 ± 2
C[SiH2]C=C=C(O)CS -> C[SiH2]/C=C\C(=O)CS | -95 ± 2 | 221 ± 2
C[SiH2]C=C=C(O)CS -> C=S.C[SiH2]C=C=CO | 129 ± 2 | 232 ± 9
C[SiH2]C=C=C(O)CS -> C#CC(O)CS.C=[SiH2] | 244 ± 2 | 266 ± 2
C[SiH2]C=C=C(O)CS -> CS.C[SiH2]C=C=C=O | 93 ± 2 | 396 ± 2
C=CC(C=O)(CC)C(=S)OC -> C=C.C=C/C(=C/O)C(=S)OC | 90 ± 3 | 233 ± 3
C=CC(C=O)(CC)C(=S)OC -> C=C.C=C/C(C=O)=C(\S)OC | 153 ± 3 | 233 ± 3
C=CC(C=O)(CC)C(=S)OC -> C/C=C(\C=O)C(=S)OC.C=C | 96 ± 3 | 241 ± 3
C=CC(C=O)(CC)C(=S)OC -> C=C=C(CC)C(=S)OC.C=O | 151 ± 3 | 339 ± 3
C=CC(C=O)(CC)C(=S)OC -> CC[C@]1(C=O)C(=S)OC[C@H]1C | -89 ± 3 | 387 ± 3
C=CC(C=O)(CC)C(=S)OC -> COC(=S)C1(C=O)CCCC1 | -76 ± 3 | 435 ± 3
C=C(C)C/N=C(/CCCl)OC -> C.C=C(C)/C=N/C(=O)CCCl | -35 ± 3 | 277 ± 3
C=C(C)C/N=C(/CCCl)OC -> CO[C@]1(CCCl)C[C@]2(C)CN21 | 83 ± 3 | 289 ± 9
C=C(C)C/N=C(/CCCl)OC -> C=C(C)[CH-]/[NH+]=C(/CCCl)OC | 139 ± 3 | 328 ± 3
CO/C(C)=N\Cc1ccc(F)cc1 -> C.CC(=O)/N=C/c1ccc(F)cc1 | -33 ± 4 | 274 ± 4
O=CC1=C=CC=N1 -> O=C=C1C=CC=N1 | -316 ± 9 | 100 ± 9
O=CC1=C=CC=N1 -> O=CC1=NCC#C1 | 72 ± 9 | 230 ± 9
O=CC1=C=CC=N1 -> O=CC1=NC=C=C1 | -5 ± 9 | 246 ± 9
CC12NC1=C2F.SC1=CCC=N1 -> CC1=C(F)C(SC2=CCC=N2)N1 | -299 ± 4 | 16 ± 4
CC12NC1=C2F.SC1=CCC=N1 -> C[C@]1([C@H]2CC=C(S)[N-]2)[NH+]=C=C1F | -8 ± 9 | 54 ± 9
C1=C2[CH-][NH+]12.C=C1CC1CP -> C=C1C[C@H]1CP[C@@H]1C=CN1 | -484 ± 3 | 6 ± 4
C1=C2[CH-][NH+]12.C=C1CC1CP -> C1=[N+]2[CH-]C12.CC1=C(CP)C1 | -68 ± 3 | 209 ± 5
NCC1(Br)NNCO1 -> NCC1=[NH+]NCO1.[Br-] | 22 ± 3 | 53 ± 2
NCC1(Br)NNCO1 -> NCC(=O)NNCBr | -44 ± 2 | 94 ± 3
NCC1(Br)NNCO1 -> N[C@H](Br)[C@@H]1NNCO1 | 0 ± 2 | 193 ± 3
NCC1(Br)NNCO1 -> N/C=C(/Br)NNCO | 65 ± 2 | 304 ± 2
CO/C(CC(F)F)=N\CCCl -> C.O=C(CC(F)F)/N=C/CCl | -3 ± 3 | 280 ± 3